Lowest calculated barriers found (electronic energies, gas phase; products apart; ±3 kJ/mol)

Start: O=C(Br)C1CNP(Br)O1
1. Br.O=C(Br)C1CN=PO1; Ea = 151 kJ/mol   ΔE = +152 kJ/mol
2. Br.O=C=C1CNP(Br)O1; Ea = 201 kJ/mol   ΔE = +171 kJ/mol
3. O=C(Br)C(O)C/N=P\Br; Ea = 302 kJ/mol   ΔE = +120 kJ/mol
4. O[C@]1(Br)[C@@H]2CN1P(Br)O2; Ea = 324 kJ/mol   ΔE = +181 kJ/mol
5. O/C(Br)=C1\CNP(Br)O1; Ea = 325 kJ/mol   ΔE = +75 kJ/mol